Computed reactions and barriers (gas phase, no zero-point energy; reactants and products apart; ±3 kJ/mol)

C=NC[CH:1]([OH:2])[NH:3]C(C)(C)CC>>C=NC[CH:1]=[O:2].CCC(C)(C)[NH2:3]
broken C1-N3, O2-H4; formed N3-H4
barrier 182 kJ/mol   reaction energy 63 kJ/mol

CCC(C)(C)N[CH:3]([CH2:2]N=[CH2:1])[OH:4]>>CCC(C)(C)N[CH:3]=[O:4].N([CH3:1])=[CH2:2]
broken C2-C3, O4-H5; formed C1-H5
barrier 208 kJ/mol   reaction energy -3 kJ/mol

C=N[CH2:1][CH:2](NC(C)(C)CC)[OH:3]>>C=N/[CH:1]=[CH:2]\NC(C)(C)CC.[OH2:3]
broken C1-H4, C2-O3; formed O3-H4
barrier 212 kJ/mol   reaction energy 29 kJ/mol

CCC(C)(C)[NH:4][CH:3](O)[CH2:2]N=[CH2:1]>>CCC(C)(C)/[N:4]=[CH:3]/O.N([CH3:1])=[CH2:2]
broken C2-C3, N4-H5; formed C1-H5
barrier 220 kJ/mol   reaction energy 47 kJ/mol

CCC(C)(C)[NH:3]C(O)C[N:2]=[CH2:1]>>CCC(C)(C)[N:3]1C(O)C[N:2]1[CH3:1]
broken N3-H4; formed C1-H4, N2-N3
barrier 432 kJ/mol   reaction energy 101 kJ/mol

---

CC(CBr)[NH:3]S.CC[O:1][C:2]1=NC1>>CC(CBr)[N:3](S)[C:2]1=NC1.CC[OH:1]
broken O1-C2, N3-H4; formed O1-H4, C2-N3
barrier 186 kJ/mol   reaction energy -14 kJ/mol